Easiest reactions found, calculated (electronic energies, gas phase; reactants and products apart; from a machine-learned potential)

reactant: CNC.COC(=O)/C=C/C(=O)O
product: CN(C)C(=O)/C=C/C(=O)O.CO
barrier: 1.50 ± 0.04 eV
reaction energy: -0.04 ± 0.04 eV


reactant: C#N.COC(=O)/C=C/P(C)C
product: COC1=CC(P(C)C)N=CO1
barrier: 1.71 ± 0.03 eV
reaction energy: +0.06 ± 0.03 eV


reactant: COC(=O)/C=C/NC(C)=O.O=[O+][O-]
product: COC(=O)[C@H]1OOO[C@@H]1NC(C)=O
barrier: 0.09 ± 0.04 eV
reaction energy: -2.05 ± 0.04 eV

reactant: COC(=O)/C=C/NC(C)=O.O=[O+][O-]
product: CC(=O)N/C=C/C(=O)OCOOO
barrier: 1.11 ± 0.10 eV
reaction energy: -2.08 ± 0.04 eV


reactant: COC(C)(S)N=O
product: COC(C)([S-])[NH+]=O
barrier: 1.14 ± 0.02 eV
reaction energy: +0.42 ± 0.02 eV

reactant: COC(C)(S)N=O
product: COC1(C)SN1O
barrier: 1.61 ± 0.09 eV
reaction energy: +0.09 ± 0.02 eV

reactant: COC(C)(S)N=O
product: CC(=S)N=O.CO
barrier: 1.63 ± 0.02 eV
reaction energy: +0.76 ± 0.09 eV

reactant: COC(C)(S)N=O
product: CC(=O)S.CN=O
barrier: 2.44 ± 0.02 eV
reaction energy: -0.24 ± 0.02 eV

reactant: COC(C)(S)N=O
product: C=C(S)N=O.CO
barrier: 2.95 ± 0.02 eV
reaction energy: +0.65 ± 0.02 eV


reactant: C=CC=C.COC(=O)/C=C\C#N
product: C=C=CCC(C#N)CC(=O)OC
barrier: 1.70 ± 0.04 eV
reaction energy: -0.57 ± 0.04 eV

reactant: C=CC=C.COC(=O)/C=C\C#N
product: C=C[C@H]1CN=C=C[C@@H]1C(=O)OC
barrier: 1.87 ± 0.04 eV
reaction energy: +0.81 ± 0.04 eV

reactant: C=CC=C.COC(=O)/C=C\C#N
product: C=C[C@H]1CN=C=C[C@H]1C(=O)OC
barrier: 1.92 ± 0.04 eV
reaction energy: +0.82 ± 0.04 eV

reactant: C=CC=C.COC(=O)/C=C\C#N
product: C=CCCN=C=C=CC(=O)OC
barrier: 2.32 ± 0.04 eV
reaction energy: +0.88 ± 0.04 eV


reactant: CBCC(N)F.CC(=N)C(=S)S
product: CB(C[C@H](N)F)S[C@@H](S)C(C)=N
barrier: 0.47 ± 0.04 eV
reaction energy: -1.75 ± 0.04 eV


reactant: C[C@]1(O)C[C@@]1(F)CCl
product: C=C(F)CC(C)=O.Cl
barrier: 1.25 ± 0.02 eV
reaction energy: -0.18 ± 0.02 eV

reactant: C[C@]1(O)C[C@@]1(F)CCl
product: C[C@]1(O)CC[C@@]1(F)Cl
barrier: 2.34 ± 0.02 eV
reaction energy: -0.40 ± 0.02 eV

reactant: C[C@]1(O)C[C@@]1(F)CCl
product: C=C(F)C(C)(O)CCl
barrier: 2.97 ± 0.09 eV
reaction energy: -0.44 ± 0.02 eV

reactant: C[C@]1(O)C[C@@]1(F)CCl
product: CC1(O)C/C1=C/Cl.F
barrier: 3.10 ± 0.02 eV
reaction energy: +1.06 ± 0.02 eV

reactant: C[C@]1(O)C[C@@]1(F)CCl
product: CC1=CC1(F)CCl.O
barrier: 3.32 ± 0.02 eV
reaction energy: +1.25 ± 0.02 eV

reactant: C[C@]1(O)C[C@@]1(F)CCl
product: C=C1CC1(F)CCl.O
barrier: 3.48 ± 0.02 eV
reaction energy: +1.21 ± 0.02 eV


reactant: CC/C=C\C(=O)OC.F
product: CCC(F)/C=C(\O)OC
barrier: 1.24 ± 0.03 eV
reaction energy: +0.49 ± 0.03 eV

reactant: CC/C=C\C(=O)OC.F
product: CC/C=C\C(=O)F.CO
barrier: 1.67 ± 0.03 eV
reaction energy: +0.43 ± 0.03 eV

reactant: CC/C=C\C(=O)OC.F
product: CCCC(F)C(=O)OC
barrier: 2.38 ± 0.03 eV
reaction energy: -0.43 ± 0.03 eV